Isomers by computed energy, kcal/mol (gas phase, electronic energies; best shapes found; from a machine-learned potential, ±0.6 kcal/mol)

isomer,energy
O/C(S)=C1\CCOC1,0.0
C=C(COC)C(=O)S,0.9
C=C(COC)C(O)=S,2.0
COCC1(C)SC1=O,6.5